Calculated reactions (gas phase, no zero-point energy; machine-learned potential)

CC1(C#N)CN1N

| product | barrier (kJ/mol) | kind |
|---|---|---|
| CC(=C=N)CN=N | 155 ± 2 |  |
| CC12CN1NC2=N | 366 ± 2 |  |
| CC1(C#N)C=N1.N | 485 ± 2 | loss of ammonia |


S[C@@]12CS[C@@H](C1)S[SiH2]2

| product | barrier (kJ/mol) | kind |
|---|---|---|
| S[SiH2]C1(S)C=CSC1 | 206 ± 2 |  |
| [SiH3]SC1CC(=S)CS1 | 274 ± 2 |  |
| SCC1(S)C=CS[SiH2]1 | 278 ± 9 |  |
| [SH2+][C@@]12CS[C@@H](C1)S[SiH-]2 | 308 ± 2 | [1,3] hydrogen shift |
| CC1SCC(=S)[SiH2]S1 | 316 ± 2 |  |
| CSC1CC(=S)[SiH2]S1 | 322 ± 2 |  |


CC(C)(C)C(=O)SN=C=S

| product | barrier (kJ/mol) | kind |
|---|---|---|
| CC(C)(C)c1oc([S-])n[s+]1 | 59 ± 3 | ring closure (ring of 5) |
| CC(C)(C)C(=S)OSC#N | 213 ± 3 | [3,3] sigmatropic shift |